Calculated reaction path (gas phase, electronic energies; ±0.6 kcal/mol)

NC(=O)C/N=C/CO → NC(=O)CNC1CO1

Reactant (Å):
C -1.25 0.37 -0.36
N 0.02 0.37 -0.28
C 0.62 1.07 0.84
C -1.92 -0.33 -1.51
O -1.00 -0.91 -2.39
C 1.63 0.23 1.61
N 1.90 -0.99 1.08
O 2.13 0.65 2.63
H -1.89 0.86 0.37
H 1.18 1.93 0.46
H -0.11 1.44 1.56
H -2.58 -1.10 -1.11
H -2.54 0.40 -2.03
H -0.13 -0.60 -2.10
H 1.50 -1.26 0.20
H 2.60 -1.56 1.52

Transition state (Å), 40.2 kcal/mol above it:
C -1.34 0.31 -0.16
N -0.22 0.92 -0.33
C 0.67 1.34 0.73
C -1.72 -0.71 -1.22
O -0.55 -1.38 -1.42
C 1.62 0.19 1.12
N 1.41 -0.99 0.52
O 2.48 0.43 1.95
H -1.82 0.41 0.81
H 1.27 2.18 0.40
H 0.10 1.63 1.60
H -2.55 -1.30 -0.81
H -2.11 -0.18 -2.11
H 0.22 0.63 -1.21
H 0.67 -1.20 -0.19
H 2.04 -1.72 0.79

Product (Å), at 14.8 kcal/mol:
C -1.35 0.09 -0.05
N -0.33 1.01 -0.29
C 0.67 1.21 0.74
C -2.02 -0.59 -1.14
O -1.13 -1.34 -0.31
C 1.82 0.21 0.87
N 1.71 -0.94 0.18
O 2.79 0.50 1.55
H -1.88 0.25 0.88
H 1.14 2.19 0.61
H 0.17 1.24 1.71
H -3.07 -0.87 -1.06
H -1.67 -0.43 -2.15
H 0.06 0.94 -1.22
H 0.81 -1.25 -0.17
H 2.42 -1.63 0.35

Bond lengths, start to saddle to product (Å; atoms in order): O5–H14 0.97, 2.16, 2.73; C1–O5 2.41, 2.25, 1.47; N2–H14 2.07, 1.02, 1.01